Lowest calculated barriers found (gas phase, electronic energies; products in contact; closed-shell steps only; machine-learned potential)

Reactions of CC=[OH+]
1. C1C[OH+]1; reaction energy 113 ± 1 kJ/mol; barrier 240 ± 1 kJ/mol
2. C=C[OH2+]; reaction energy 93 ± 1 kJ/mol; barrier 294 ± 1 kJ/mol
3. C=C=[OH+].[H][H]; reaction energy 266 ± 1 kJ/mol; barrier 307 ± 1 kJ/mol
4. CC#[O+].[H][H]; reaction energy 88 ± 1 kJ/mol; barrier 355 ± 1 kJ/mol
5. C.C#[O+]; reaction energy 135 ± 1 kJ/mol; barrier 501 ± 8 kJ/mol

Reactions of [OH+]=CCCc1ccccc1
1. OCC[CH+]c1ccccc1; reaction energy 24 ± 2 kJ/mol; barrier 132 ± 2 kJ/mol
2. O/C=C\CC1=C[CH+]C=CC1; reaction energy 69 ± 2 kJ/mol; barrier 153 ± 2 kJ/mol
3. O/C=C/CC1=C[CH+]C=CC1; reaction energy 86 ± 2 kJ/mol; barrier 155 ± 2 kJ/mol
4. O=CCCC1=C[CH+]C=CC1; reaction energy 40 ± 2 kJ/mol; barrier 278 ± 2 kJ/mol

Reactions of CC(C)(C)CC=[OH+]
1. C[C+](C)C(C)CO; reaction energy 27 ± 1 kJ/mol; barrier 102 ± 1 kJ/mol
2. C[C+](C)CC(C)O; reaction energy 14 ± 1 kJ/mol; barrier 161 ± 1 kJ/mol
3. CC[C+](C)CCO; reaction energy 35 ± 1 kJ/mol; barrier 188 ± 1 kJ/mol
4. C.CC(C)=CC=[OH+]; reaction energy 8 ± 1 kJ/mol; barrier 199 ± 1 kJ/mol
5. CCC(O)[C+](C)C; reaction energy 32 ± 1 kJ/mol; barrier 200 ± 1 kJ/mol
6. CC(C)(C)/C=C\[OH2+]; reaction energy 79 ± 1 kJ/mol; barrier 264 ± 1 kJ/mol
7. CC1(C)CC(=[OH+])C1.[H][H]; reaction energy 119 ± 1 kJ/mol; barrier 269 ± 1 kJ/mol

Reactions of CC(=[OH+])c1ccc(F)cc1
1. C=C([OH2+])c1ccc(F)cc1; reaction energy 162 ± 3 kJ/mol; barrier 311 ± 3 kJ/mol
2. C=C(O)C1=C[CH+]C(F)=CC1; reaction energy 149 ± 3 kJ/mol; barrier 351 ± 3 kJ/mol

Reactions of CC(=[OH+])Br
1. Br.CC#[O+]; reaction energy 13 ± 1 kJ/mol; barrier 179 ± 1 kJ/mol
2. C=C([OH2+])Br; reaction energy 131 ± 1 kJ/mol; barrier 311 ± 1 kJ/mol

Reactions of CC(=[OH+])CF
1. CC1=[O+]C1.F; reaction energy 134 ± 1 kJ/mol; barrier 227 ± 1 kJ/mol
2. C=C([CH2+])O.F; reaction energy 117 ± 1 kJ/mol; barrier 235 ± 1 kJ/mol
3. CCC(=[OH+])F; reaction energy -11 ± 2 kJ/mol; barrier 263 ± 1 kJ/mol
4. FCC1C[OH+]1; reaction energy 128 ± 2 kJ/mol; barrier 299 ± 1 kJ/mol
5. C/C([OH2+])=C/F; reaction energy 110 ± 1 kJ/mol; barrier 302 ± 1 kJ/mol
6. C=C([OH2+])CF; reaction energy 112 ± 1 kJ/mol; barrier 302 ± 2 kJ/mol
7. CC#[O+].CF; reaction energy 28 ± 2 kJ/mol; barrier 393 ± 1 kJ/mol